Computed reactions and barriers (electronic energies, gas phase; products apart; ±0.8 kcal/mol)

C(=C\[CH:1]([OH:2])[Cl:3])/c1ccncc1>>C(=C\[CH:1]=[O:2])/c1ccncc1.[ClH:3]
broken C1–Cl3, O2–H4; formed Cl3–H4
activation energy 28.6 kcal/mol; ΔE = +7.0 kcal/mol

c1cc(/[CH:1]=[CH:2]/[CH:3]([OH:4])[Cl:5])ccn1>>c1cc([CH2:1][CH:2]([CH:3]=[O:4])[Cl:5])ccn1
broken C3–Cl5, O4–H6; formed C1–H6, C2–Cl5
activation energy 57.6 kcal/mol; ΔE = -4.6 kcal/mol

OC(Cl)/[CH:1]=C/c1ccnc[cH:2]1>>O[C@@H](Cl)[C@@H:1]1C=C2C=CN=C[C@H:2]21
formed C1–C2
activation energy 62.4 kcal/mol; ΔE = +42.9 kcal/mol

ClC(/[CH:2]=[CH:1]/c1ccncc1)[OH:3]>>Cl[C@H]1[C@@H:2]([CH2:1]c2ccncc2)[O:3]1
broken O3–H4; formed C1–H4, C2–O3
activation energy 73.4 kcal/mol; ΔE = +14.7 kcal/mol

O[CH:1](Cl)/C=C/c1ccnc[cH:2]1>>O/[C:1](Cl)=C\C=C1\C=CN=C[CH2:2]1
broken C1–H3; formed C2–H3
activation energy 85.0 kcal/mol; ΔE = +24.6 kcal/mol